Easiest reactions found, calculated (gas phase, electronic energies; products apart; closed-shell steps only; machine-learned potential, ±0.5 kcal/mol)

reaction, barrier, reaction energy (kcal/mol)
CC(C)(C)N=C=[OH+]>>CC(=[OH+])N=C(C)C,60.2,-24.3
CC(C)(C)N=C=[OH+]>>CC(C)=[N+](C)[C]O,68.4,+19.8
C#CC(=C=S)CN>>C=C=C=C=S.C=N,45.6,+24.1
C#CC(=C=S)CN>>S=CC1=C=CNC1,87.9,+9.9